Calculated barriers for different R in [R]CN=C=S with dimethylamine (addition) (electronic energies, gas phase; relative to separate molecules; lowest routes found; machine-learned potential, ±0.6 kcal/mol)

R = cyano: CNC.N#CCN=C=S → C[NH+](C)/C([S-])=N/CC#N

| R | barrier relative to R = H (kcal/mol) | reaction energy (kcal/mol) |
|---|---|---|
| hydroxy | -1.9 | -6.8 |
| H | 0.0 | -2.8 |
| cyano | -4.7 | -10.3 |
| difluoromethyl | -3.1 | -7.0 |
| cyclopropyl | -0.2 | -2.3 |
(R = H: 8.3 kcal/mol)